Calculated reactions (gas phase, no zero-point energy; relative to separate molecules; from a machine-learned potential, ±0.5 kcal/mol)

C1C[CH:2]=[CH:1]1.CO/[CH:4]=C/C=[CH2:3]>>CO[C@H:4]1C=C[CH2:3][C@H:1]2CC[C@H:2]21
formed C1–C3, C2–C4
barrier 23 kcal/mol, ΔE = -43 kcal/mol

C1C[CH:2]=[CH:1]1.CO/C=[CH:4]/C=[CH2:3]>>COC=[C:4]=C[CH2:3][CH:2]1CC[CH2:1]1
broken C4–H5; formed C1–H5, C2–C3
barrier 44 kcal/mol, ΔE = -12 kcal/mol

C1C[CH:2]=[CH:1]1.C=[CH:3]/C=[CH:4]/OC>>C=[C:3]=C[CH:4](OC)[CH:1]1CC[CH2:2]1
broken C3–H5; formed C1–C4, C2–H5
barrier 45 kcal/mol, ΔE = -13 kcal/mol